Calculated reactions, lowest barriers found (gas phase, no zero-point energy; products apart; closed-shell steps only)

Start: CCCCSC(C)C
* C=CC.CCCCS, barrier 3.15 ± 0.03 eV   reaction energy 1.04 ± 0.02 eV
* CCC.CCCC=S, barrier 3.26 ± 0.09 eV   reaction energy 0.93 ± 0.02 eV

Start: CC#CC(O)(F)F
* CC#CC(=O)F.F, barrier 1.86 ± 0.02 eV   reaction energy 0.09 ± 0.02 eV
* CC(F)=C=C(O)F, barrier 2.60 ± 0.02 eV   reaction energy 0.58 ± 0.02 eV
* C/C=C1/OC1(F)F, barrier 2.90 ± 0.02 eV   reaction energy 0.64 ± 0.02 eV
* C=C=C=C(O)F.F, barrier 2.98 ± 0.02 eV   reaction energy 1.47 ± 0.02 eV
* CC(O)=C=C(F)F, barrier 3.09 ± 0.02 eV   reaction energy 0.56 ± 0.02 eV
* C#CC.O=C(F)F, barrier 3.31 ± 0.02 eV   reaction energy 0.36 ± 0.02 eV

Start: C#COC1=C(Cl)CC(C)[SiH2]1
* C[C@@H]1CC(Cl)=C2O[C]C[Si@@H]21, barrier 1.94 ± 0.03 eV   reaction energy 0.37 ± 0.03 eV
* C=C1O[C@@]12[SiH2][C@H](C)C=C2Cl, barrier 2.63 ± 0.03 eV   reaction energy -0.56 ± 0.03 eV

Start: C[C@@H](Cl)[C@@H]1SCC=C1F
* C/C=C1/SCC=C1F.Cl, barrier 2.62 ± 0.03 eV   reaction energy 0.66 ± 0.03 eV
* C/C(Cl)=C\C(F)=C/CS, barrier 2.94 ± 0.09 eV   reaction energy 0.72 ± 0.03 eV
* C[C@H]1C(F)=CCS[C@@H]1Cl, barrier 4.38 ± 0.03 eV   reaction energy -0.04 ± 0.03 eV

Start: CCSC(=O)OCN
* C=N.CCSC(=O)O, barrier 1.64 ± 0.03 eV   reaction energy 0.81 ± 0.02 eV
* C=C.NCOC(O)=S, barrier 2.66 ± 0.02 eV   reaction energy 1.55 ± 0.02 eV
* CCSC1(O)NCO1, barrier 3.03 ± 0.03 eV   reaction energy 1.44 ± 0.03 eV
* C=C.NCOC(=O)S, barrier 3.17 ± 0.03 eV   reaction energy 1.23 ± 0.02 eV

Start: C/C=C/C(O)(CS)OCF
* CC/C=C(/O)CS.O=CF, barrier 1.85 ± 0.03 eV   reaction energy 0.15 ± 0.03 eV
* C/C=C/C(=O)CS.OCF, barrier 1.86 ± 0.03 eV   reaction energy 0.52 ± 0.03 eV
* C/C=C/C(=O)OCF.CS, barrier 3.55 ± 0.03 eV   reaction energy 0.03 ± 0.03 eV
* CC=C=C(CS)OCF.O, barrier 3.61 ± 0.03 eV   reaction energy 1.46 ± 0.03 eV

Start: C=C1NC[C@@H](C)C[C@@H]1C
* C=C1[NH2+]C[C-](C)CC1C, barrier 3.52 ± 0.03 eV   reaction energy 3.36 ± 0.03 eV
* C=C[C@@H](C)C[C@H](C)C=N, barrier 3.77 ± 0.03 eV   reaction energy 0.68 ± 0.03 eV
* C=NC(=C)C(C)CCC, barrier 4.86 ± 0.03 eV   reaction energy 0.87 ± 0.03 eV

Start: C=C1C[C@@]2(C)N[C@@]12[SiH2]N
* C=C1CC(C)(N)/C1=[SiH]/N, barrier 2.82 ± 0.09 eV   reaction energy 0.18 ± 0.03 eV
* C=C1C=C(C)C1(N)[SiH2]N, barrier 3.19 ± 0.03 eV   reaction energy -0.43 ± 0.03 eV
* C[C@]12C[C@]3(C)N1[C@@]23[SiH2]N, barrier 3.38 ± 0.03 eV   reaction energy 0.37 ± 0.03 eV